Calculated barriers (gas phase, electronic energies; ±0.4 kcal/mol)

reactant: CC(=O)C/C=C/CCO
product: C=CCCC(C)=O.C=O
barrier: 47.1 kcal/mol

reactant: CC(=O)C/C=C/CCO
product: C/C(O)=C\C=C\CCO
barrier: 66.1 kcal/mol

reactant: CC(=O)C/C=C/CCO
product: C=C(O)C/C=C/CCO
barrier: 70.3 kcal/mol

reactant: CC(=O)C/C=C/CCO
product: CC(=O)CC1CCCO1
barrier: 72.1 kcal/mol

reactant: CC(=O)C/C=C/CCO
product: C=C/C=C/CC(C)=O.O
barrier: 72.3 kcal/mol

reactant: CC(=O)C/C=C/CCO
product: C/C=C/CC(C)=O.C=O
barrier: 92.5 kcal/mol